Calculated reaction energies (gas phase, electronic energies; machine-learned potential, ±0.7 kcal/mol)

**C=C1COC1(C)N(C)CC**
- C=C(C[O-])/C(C)=[N+](\C)CC: ΔE +31 kcal/mol  (ring opening)
- CCN(C)/C(C)=C(/C)C=O: ΔE -20 kcal/mol
- CN1CC[C@]2(C)CO[C@]12C: ΔE -27 kcal/mol
- C[C@H]1C[C@H]2CO[C@]2(C)N1C: ΔE +16 kcal/mol